Addition, calculated reaction energy (electronic energies, gas phase; relative to the pair in contact; closed-shell steps only)

(reaction energy; kcal/mol)
O=C(CCF)OO.O=P([O-])(O)O | O=P([O-])(O)OC(O)(CCF)OO | 2.2 ± 0.9
CC#[O+].CC(=O)OO | CC(=O)O/[O+]=C(\C)O | -3.0 ± 0.3
C=[N+]([O-])[O-].CSC(C)=O | CSC(C)([O-])C[N+](=O)[O-] | -6.8 ± 0.6
C=C(CC)CC=O.[SH-] | C=C(CC)CC(O)[S-] | -5.4 ± 0.6
O=C(O)CCC(=O)OO.O=[N+]=O | O=C(CCC(O)=[OH+])OO[N+](=O)[O-] | -12.8 ± 0.8
CC(=O)OO.[Cl-] | [O-]C(CCl)OO | 46.1 ± 0.4